Calculated reaction path (gas phase, electronic energies; machine-learned potential, ±2 kJ/mol)

NC#CC1=CN(O)CCC1 → NC#CC1=CCCN=C1.O (loss of water)

Reactant (Å):
N 0.68 2.30 -3.78
C 0.47 1.59 -2.64
C 0.23 1.01 -1.61
C 0.02 0.31 -0.38
C -1.20 -0.11 -0.02
N -1.49 -0.74 1.20
O -2.48 -1.75 0.96
C -0.32 -1.39 1.79
C 0.80 -0.37 1.89
C 1.22 0.09 0.50
H 1.65 2.35 -4.04
H 0.12 1.99 -4.56
H -2.07 0.07 -0.64
H -3.18 -1.51 1.57
H -0.61 -1.77 2.77
H -0.02 -2.24 1.17
H 0.44 0.48 2.47
H 1.64 -0.81 2.43
H 1.80 1.01 0.57
H 1.88 -0.65 0.04

Transition state (Å), 184 kJ/mol above it:
N 0.09 3.05 -3.21
C 0.01 2.12 -2.25
C -0.07 1.32 -1.34
C -0.16 0.40 -0.29
C -1.38 -0.25 0.04
N -1.47 -1.17 0.96
O 0.15 -2.87 -0.11
C -0.51 -1.16 2.07
C 0.78 -0.36 1.84
C 1.01 -0.22 0.34
H 0.99 3.19 -3.62
H -0.68 3.08 -3.86
H -2.23 -0.11 -0.62
H -0.82 -2.92 -0.05
H -1.07 -0.74 2.91
H -0.30 -2.20 2.30
H 0.71 0.63 2.29
H 1.62 -0.88 2.29
H 1.95 0.25 0.07
H 0.97 -1.28 -0.07

Product (Å), at -110 kJ/mol:
N 0.10 1.85 -3.81
C 0.05 1.39 -2.53
C 0.01 1.06 -1.37
C -0.11 0.63 -0.02
C -1.47 0.29 0.48
N -1.70 -0.39 1.53
O 0.51 -2.64 -0.74
C -0.53 -0.88 2.26
C 0.64 0.08 2.25
C 0.92 0.53 0.84
H 1.03 1.85 -4.21
H -0.57 1.42 -4.42
H -2.31 0.65 -0.10
H -0.41 -2.75 -0.95
H -0.84 -1.10 3.28
H -0.24 -1.82 1.79
H 0.43 0.96 2.87
H 1.52 -0.40 2.67
H 1.92 0.83 0.54
H 0.63 -1.69 -0.67

Changing bonds at start, saddle and product (Å; atoms numbered as listed): N6-O7 1.44, 2.58, 3.89; C10-H20 1.09, 1.13, 2.70; O7-H20 4.59, 1.80, 0.96


C/C=N\OOC → C=O.CCN=O (loss of formaldehyde)

Reactant (Å):
C 1.15 1.99 0.16
C -0.11 1.42 0.72
N -0.72 0.37 0.33
O -0.03 -0.24 -0.71
O -0.92 -1.23 -1.25
C -0.79 -2.38 -0.43
H 1.15 3.07 0.26
H 2.02 1.61 0.70
H 1.26 1.72 -0.89
H -0.60 1.92 1.55
H 0.23 -2.76 -0.46
H -1.09 -2.16 0.59
H -1.48 -3.10 -0.87

Transition state (Å), 121 kJ/mol above it:
C -0.16 1.38 0.52
C 1.02 0.68 -0.07
N 1.61 -0.41 0.44
O 0.91 -0.97 1.35
O -0.61 -1.79 0.45
C -0.72 -1.32 -0.77
H -0.78 0.69 1.08
H 0.21 2.14 1.21
H -0.74 1.88 -0.25
H 1.60 1.16 -0.84
H -1.65 -0.78 -0.97
H 0.08 -0.46 -0.91
H -0.42 -2.02 -1.57

Product (Å), at -126 kJ/mol:
C 0.18 1.17 1.04
C 1.30 0.74 0.14
N 2.28 -0.22 0.72
O 2.03 -0.54 1.86
O -1.23 -0.97 -1.13
C -2.01 -1.66 -1.73
H -0.42 0.31 1.35
H 0.56 1.66 1.94
H -0.47 1.86 0.51
H 1.93 1.57 -0.20
H -2.70 -1.23 -2.47
H 0.94 0.23 -0.76
H -2.05 -2.75 -1.58

Bond lengths, start to saddle to product (Å; atoms in order): O4-O5 1.44, 1.95, 4.44; C6-H12 1.09, 1.18, 3.63; C2-H12 3.72, 1.70, 1.09